Isomers, calculated energies in kJ/mol (gas phase, electronic energies; best shapes found; machine-learned potential, ±3 kJ/mol)

isomer,energy
CC#C/C=N/OC(C)=O,0
C=C=C=CNOC(C)=O,79
C=C(O)O/N=C/C#CC,90

---

isomer,energy
N=CCNC(=O)O,0
O=C1NCCNO1,164
O=C=NCCNO,209
OC1=NCCNO1,214
OC12NCCN1O2,251
O=CNCCN=O,256

---

isomer,energy
O=C1C(C[OH+][O-])SNCP1Br,0
BrP1CNS[C@@H]2COOO[C@H]21,29
NCP(Br)C1OOOCC1=S,62

---

isomer,energy
CC(=O)CC(F)c1ccc(Cl)cc1,0
O=CCCC(F)c1ccc(Cl)cc1,20
F[C@@H](C[C@H]1CO1)c1ccc(Cl)cc1,116
[CH2-]/[O+]=C\CC(F)c1ccc(Cl)cc1,306